Loss of methanol, calculated (gas phase, no zero-point energy; products apart; closed-shell steps only; ±0.5 kcal/mol)

(reaction energy, barrier; kcal/mol)
- O=S(=O)(O)CO → CO.O=S(=O)=O: +28, 72
- C=CC#CC(N)(O)OC → C=CC#CC(=N)O.CO: +9, 54
- COC(O)(Cl)OC → CO.COC(=O)Cl: +3, 45
- CO/C=N\C(C)(C)CO → CC1(C)COC=N1.CO: +2, 58
- CNC(F)(F)OC → CN=C(F)F.CO: +27, 67
- COC(O)C(C)=C(C)C → CC(C)=C(C)C=O.CO: +8, 46
- CO/C(=C/Br)CF → CO.FC=C=CBr: +35, 86
- COC(=N)CC(=O)CC(C)C → CC(C)CC(=O)CC#N.CO: +14, 65
- C=C(OC)PBr → C=C=PBr.CO: +25, 58
- CO[C@H](C)[C@](C)(CO)OCO → C=CC(C)(CO)OCO.CO: +22, 70